Calculated reaction path (gas phase, electronic energies; from a machine-learned potential, ±0.03 eV)

CCP12=CC1=C2O → C#C/C(O)=P\CC

Start (Å)
C -1.605 1.142 -0.907
C -0.980 0.253 0.165
P 0.817 0.611 0.348
C 1.489 -0.288 -1.148
C 1.701 -1.087 -0.107
C 1.435 -1.014 1.212
O 2.373 -1.099 2.193
H -1.413 2.198 -0.710
H -2.684 1.004 -0.947
H -1.200 0.911 -1.892
H -1.440 0.443 1.138
H -1.101 -0.806 -0.062
H 1.029 -0.521 -2.096
H 1.908 -1.261 3.015

Saddle point (Å), 0.75 eV above the start
C -1.533 1.094 -0.858
C -1.077 0.344 0.387
P 0.661 0.709 0.841
C 1.479 -0.443 -1.447
C 1.423 -0.859 -0.240
C 1.339 -0.888 1.143
O 2.457 -1.126 1.921
H -1.373 2.168 -0.758
H -2.593 0.925 -1.040
H -0.975 0.756 -1.730
H -1.655 0.668 1.261
H -1.199 -0.734 0.291
H 1.223 -0.890 -2.394
H 2.151 -1.239 2.821

Product (Å), -1.67 eV from the start
C -1.192 1.367 -0.614
C -1.235 0.358 0.530
P 0.237 0.471 1.644
C 0.891 -1.745 -1.432
C 1.146 -1.174 -0.398
C 1.379 -0.478 0.818
O 2.648 -0.652 1.287
H -1.081 2.383 -0.238
H -2.108 1.322 -1.202
H -0.352 1.159 -1.276
H -2.100 0.545 1.167
H -1.323 -0.659 0.149
H 0.681 -2.253 -2.341
H 2.736 -0.158 2.108

Bond lengths, start to saddle to product (Å; atoms in order): P3–C4 1.87, 2.69, 3.85; P3–C5 1.97, 2.05, 2.77


C[C@H]1N(C)[Si@@]1(C)CCF → C=C[Si](C)(CCF)NC

Start (Å)
C -0.019 0.240 2.442
C 0.448 -0.482 1.202
N -0.609 -1.253 0.459
C -0.547 -2.697 0.470
Si 0.117 -0.076 -0.554
C 1.316 -0.596 -1.869
C -0.987 1.357 -1.029
C -0.295 2.700 -0.950
F 0.864 2.674 -1.730
H 0.760 0.902 2.822
H -0.279 -0.467 3.233
H -0.905 0.838 2.232
H 1.359 -1.067 1.361
H -1.213 -3.096 -0.294
H 0.463 -3.083 0.278
H -0.874 -3.086 1.436
H 1.946 -1.410 -1.512
H 1.951 0.241 -2.157
H 0.789 -0.938 -2.761
H -1.833 1.356 -0.339
H -1.389 1.209 -2.034
H 0.014 2.931 0.069
H -0.912 3.510 -1.332

Saddle point (Å), 2.38 eV above the start
C 0.075 0.550 2.348
C 1.098 0.334 1.372
N -0.442 -1.459 0.730
C -0.925 -2.684 0.130
Si 0.276 -0.188 -0.206
C 1.363 -0.798 -1.585
C -0.890 1.159 -0.827
C -0.247 2.523 -0.937
F 0.892 2.445 -1.744
H 0.339 0.525 3.400
H -0.543 -0.465 1.992
H -0.653 1.325 2.113
H 2.088 0.024 1.686
H -1.903 -2.556 -0.349
H -0.240 -3.037 -0.649
H -1.011 -3.475 0.875
H 2.065 -1.554 -1.231
H 1.923 0.030 -2.019
H 0.761 -1.242 -2.379
H -1.731 1.233 -0.130
H -1.310 0.869 -1.793
H 0.081 2.888 0.036
H -0.903 3.262 -1.394

Product (Å), -1.01 eV from the start
C 0.512 1.328 2.408
C 1.033 0.342 1.667
N -0.553 -1.748 0.534
C -1.155 -2.672 -0.413
Si 0.271 -0.306 0.097
C 1.564 -0.723 -1.172
C -0.914 0.998 -0.583
C -0.325 2.338 -0.964
F 0.642 2.174 -1.955
H 0.968 1.660 3.334
H -0.980 -1.778 1.445
H -0.399 1.837 2.118
H 1.947 -0.119 2.033
H -2.171 -2.392 -0.707
H -0.549 -2.716 -1.317
H -1.189 -3.680 0.001
H 2.225 -1.508 -0.804
H 2.159 0.158 -1.413
H 1.111 -1.068 -2.103
H -1.690 1.171 0.170
H -1.430 0.577 -1.450
H 0.166 2.819 -0.119
H -1.075 3.016 -1.373

Bond lengths, start to saddle to product (Å; atoms in order): C1–H11 1.09, 1.24, 3.58; C2–N3 1.50, 2.45, 2.86; N3–H11 2.90, 1.61, 1.01


C[C@@H]1CSC[C@]1(C)Br → Br.CC1=CSCC1C (loss of hydrogen bromide)

Start (Å)
C 0.697 -0.074 -1.833
C -0.308 -0.142 -0.697
C -1.420 0.892 -0.830
S -2.267 0.954 0.780
C -0.954 0.034 1.639
C 0.258 -0.002 0.718
C 1.240 -1.089 1.105
Br 1.194 1.731 0.885
H 1.174 0.905 -1.868
H 0.196 -0.246 -2.784
H 1.473 -0.831 -1.723
H -0.776 -1.134 -0.696
H -1.003 1.873 -1.060
H -2.133 0.615 -1.602
H -0.730 0.505 2.592
H -1.282 -0.992 1.818
H 0.764 -2.063 0.977
H 2.133 -1.052 0.484
H 1.542 -0.982 2.144

Saddle point (Å), 1.98 eV above the start
C 0.710 -0.021 -1.776
C -0.406 -0.242 -0.770
C -1.469 0.858 -0.754
S -2.445 0.578 0.752
C -0.963 -0.004 1.573
C -0.020 -0.496 0.639
C 1.153 -1.296 1.032
Br 1.348 2.097 1.102
H 1.267 0.873 -1.498
H 0.287 0.110 -2.770
H 1.393 -0.868 -1.810
H -0.930 -1.194 -0.989
H -0.986 1.832 -0.703
H -2.124 0.801 -1.618
H -0.242 0.935 1.732
H -1.070 -0.495 2.533
H 0.888 -2.346 0.855
H 2.022 -1.050 0.431
H 1.381 -1.167 2.086

Product (Å), 0.64 eV from the start
C 0.645 -0.098 -1.712
C -0.524 -0.398 -0.782
C -1.546 0.741 -0.777
S -2.426 0.668 0.816
C -1.051 -0.151 1.532
C -0.139 -0.615 0.667
C 1.087 -1.381 1.039
Br 1.444 2.656 1.327
H 1.190 0.784 -1.372
H 0.288 0.093 -2.723
H 1.342 -0.935 -1.755
H -1.016 -1.321 -1.119
H -1.032 1.702 -0.834
H -2.262 0.672 -1.591
H 0.586 1.510 1.343
H -1.016 -0.273 2.606
H 1.072 -2.371 0.578
H 1.988 -0.876 0.688
H 1.162 -1.505 2.117

Bond lengths, start to saddle to product (Å; atoms in order): C5–H15 1.09, 1.20, 2.34; C6–Br8 1.98, 2.97, 3.69; Br8–H15 2.85, 2.07, 1.43